Isomers by computed energy, kcal/mol (gas phase, electronic energies; best shapes found; ±0.4 kcal/mol)

| isomer | energy |
|---|---|
| CC(=O)OC1CC=CCCC1 | 0.0 |
| C=CCCC(C=C)OC(C)=O | 19.1 |
| C=CCC[C@@H]1OC(=C)O[C@@H]1C | 30.7 |